Isomers, calculated energies in kcal/mol (electronic energies, gas phase; best shapes found; machine-learned potential, ±0.6 kcal/mol)

C#CCC(=O)C=C=N  0.0
C#CCc1ccno1  4.3
C1=CC2C=NOC2=C1  4.9